Easiest calculated reactions found for CC(=O)CCO, by partner (electronic energies, gas phase; relative to separate molecules; machine-learned potential)

- phosphine → CC(O)(P)CCO (barrier 194 ± 2 kJ/mol, reaction energy -27 ± 2 kJ/mol)
- vinyl alcohol → CC(O)(CC=O)CCO (barrier 83 ± 2 kJ/mol, reaction energy -78 ± 2 kJ/mol)
- ethanol → CCOC(C)(O)CCO (barrier 141 ± 2 kJ/mol, reaction energy -42 ± 2 kJ/mol)
- nitrone → CN1COCCC(C)(O)O1 (barrier 87 ± 3 kJ/mol, reaction energy -85 ± 3 kJ/mol)
- hydroxyborane → CC(CCO)OBO (barrier 70 ± 2 kJ/mol, reaction energy -199 ± 2 kJ/mol)
- aniline → CC(O)(CCO)Nc1ccccc1 (barrier 162 ± 4 kJ/mol, reaction energy -22 ± 4 kJ/mol)
- hydrogen fluoride → CC(O)(F)CCO (barrier 156 ± 2 kJ/mol, reaction energy -34 ± 2 kJ/mol)
- hydrazine → CC(O)(CCO)NN (barrier 139 ± 2 kJ/mol, reaction energy -48 ± 2 kJ/mol)
- formonitrile oxide → CC1(CCO)OC=NO1 (barrier 77 ± 3 kJ/mol, reaction energy -133 ± 3 kJ/mol)